Calculated reactions, lowest barriers found (gas phase, no zero-point energy; products apart; ±0.019 eV)

# CC#CC(CO)CCC(C)=O
- C=O.CC=C=CCCC(C)=O: Ea = 2.10 eV   ΔE 0.95 eV  (loss of formaldehyde)
- C=C(C#CC)CCC(C)=O.O: Ea = 3.05 eV   ΔE 0.43 eV  (loss of water)
- C=CC(C#CC)CO.CC=O: Ea = 3.54 eV   ΔE 1.37 eV  (loss of acetaldehyde)
- C/C=C1/OCC1CCC(C)=O: Ea = 3.55 eV   ΔE -0.11 eV
- C=O.CC#CCCCC(C)=O: Ea = 4.13 eV   ΔE 0.93 eV  (loss of formaldehyde)